Calculated relative energies of isomers, kJ/mol (gas phase, electronic energies; best shapes found; machine-learned potential, ±4 kJ/mol)

O=C(CF)CC(O)OC(F)(F)F  0
O/C(=C\C(O)OC(F)(F)F)CF  34
O=C(CF)C(O)COC(F)(F)F  38
O[C@@]1(CF)C[C@@H](OC(F)(F)F)O1  47